Computed reactions and their energies (gas phase, no zero-point energy; reactants and products apart; closed-shell steps only)

reactant: CCC1=[CH:1][CH:2]1[OH:3]
product: CCC(=[CH2:1])[CH:2]=[O:3]
bonds: broken C1-C2, O3-H4; formed C1-H4
reaction energy: -168 ± 1 kJ/mol

reactant: CC[C:1]1=C[CH:2]1[OH:3]
product: CC/[CH:1]=C/[CH:2]=[O:3]
bonds: broken C1-C2, O3-H4; formed C1-H4
reaction energy: -166 ± 1 kJ/mol

reactant: CC[C:1]1=C[CH:2]1[OH:3]
product: CC[C:1]1([OH:3])C=[CH:2]1
bonds: broken C2-O3; formed C1-O3
reaction energy: +6 ± 1 kJ/mol

reactant: C[CH2:2]C1=C[CH:1]1[OH:3]
product: C[CH:2]=C1C=[CH:1]1.[OH2:3]
bonds: broken C1-O3, C2-H4; formed O3-H4
reaction energy: +96 ± 1 kJ/mol

reactant: CC[C:1]1=C[CH:2]1[OH:3]
product: CC/[CH:1]=C\[CH:2]=[O:3]
bonds: broken C1-C2, O3-H4; formed C1-H4
reaction energy: -155 ± 1 kJ/mol

reactant: CCC/C=[C:3](/[CH2:2][BH:1]C)[OH:4]
product: CCCC=[C:3]=[CH2:2].C[BH:1][OH:4]
bonds: broken B1-C2, C3-O4; formed B1-O4
reaction energy: -10 ± 3 kJ/mol

reactant: CBC/C([OH:1])=[CH:2]/CCC
product: CBCC(=[O:1])[CH2:2]CCC
bonds: broken O1-H3; formed C2-H3
reaction energy: -48 ± 3 kJ/mol

reactant: CBC/C(=C/[CH2:2][CH2:3]C)[OH:1]
product: CBCC(C=[CH2:2])=[O:1].C[CH3:3]
bonds: broken O1-H4, C2-C3; formed C3-H4
reaction energy: +48 ± 3 kJ/mol

reactant: CBC/[C:1](O)=C/[CH2:2][CH2:3][CH3:4]
product: CBC[CH:1](O)C=[CH2:2].[CH2:3]=[CH2:4]
bonds: broken C2-C3, C4-H5; formed C1-H5
reaction energy: +140 ± 3 kJ/mol

reactant: C[C@H]1[C@H]2[C@@H:2](C=[N:1]1)[C@@:3]2(C)[OH:4]
product: C[C@H]1[C@H]([C:3](C)=[O:4])[CH:2]=C[NH:1]1
bonds: broken C2-C3, O4-H5; formed N1-H5
reaction energy: -56 ± 3 kJ/mol

reactant: C[C@@]1(S)C[C@@H:2]([O:3][NH2:4])C(=[CH2:1])[C@@H]1N
product: C[C@@]1(S)C[CH:2]=C([CH3:1])[C@@H]1N.[O:3]=[NH:4]
bonds: broken C2-O3, N4-H5; formed C1-H5
reaction energy: +92 ± 3 kJ/mol

reactant: C[S:3]([CH:1]1C=C1[CH2:2]C#N)=[O:4]
product: C[S:3][OH:4].N#C[CH:2]=C1C=[CH:1]1
bonds: broken C1-S3, C2-H5; formed O4-H5
reaction energy: +85 ± 3 kJ/mol

reactant: N#CCC1=CC1S([CH3:1])=[O:2]
product: N#CCC1=CC1[S+]([CH2-:1])[OH:2]
bonds: broken C1-H3; formed O2-H3
reaction energy: +122 ± 3 kJ/mol

reactant: S[C:1]1=NS[S:2]1
product: [SH+]=[C:1]=NS[S-:2]
bonds: broken C1-S2
reaction energy: +114 ± 1 kJ/mol

reactant: S1S[N:2]=C1[SH:1]
product: S1S[NH:2]C1=[S:1]
bonds: broken S1-H3; formed N2-H3
reaction energy: -15 ± 1 kJ/mol

reactant: SC1=N[S:1][S:2]1
product: SC(N=[S:1])=[S:2]
bonds: broken S1-S2
reaction energy: +96 ± 8 kJ/mol

reactant: C(/N1CS1)=[N:2]\[OH:1].ONCC1[CH:3]=[CH:4]1
product: ONC[C@@H]1[CH2:3][C@H:4]1[N:2](/C=[N+]1/CS1)[O-:1]
bonds: broken O1-H5; formed N2-C4, H5-C3
reaction energy: -166 ± 4 kJ/mol

reactant: C1SN1/[CH:2]=N/[OH:1].ONCC1[CH:3]=[CH:4]1
product: ONC[C@@H]1[CH2:3][C@H:4]1[C@@H:2](N=[O:1])N1CS1
bonds: broken O1-H5; formed C2-C4, H5-C3
reaction energy: -154 ± 4 kJ/mol

reactant: C[Si](C)(C)CS[CH2:1][B:2](O)[OH:3]
product: C[Si](C)(C)CS[CH3:1].O[B:2]=[O:3]
bonds: broken C1-B2, O3-H4; formed C1-H4
reaction energy: +119 ± 3 kJ/mol

reactant: C[Si](C)(C)[CH2:1][S:2]CB(O)[OH:3]
product: C[Si](C)(C)[CH2:1][O:3]B(O)C[SH:2]
bonds: broken C1-S2, O3-H4; formed C1-O3, S2-H4
reaction energy: +77 ± 3 kJ/mol

reactant: C[Si:4](C)(C)[CH2:1][S:2][CH2:3]B(O)O
product: C[Si:4](C)(C)[CH2:3]B(O)O.[CH2:1]=[S:2]
bonds: broken C1-Si4, S2-C3; formed C3-Si4
reaction energy: +105 ± 3 kJ/mol

reactant: C[Si](C)(C)[CH2:1][S:2][CH2:3]B(O)O
product: C[Si](C)(C)[CH3:1].OB(O)[CH:3]=[S:2]
bonds: broken C1-S2, C3-H4; formed C1-H4
reaction energy: +106 ± 3 kJ/mol

reactant: CC(/C(=C\N)OC#[CH:1])[SH:2]
product: CC1/C(=C\N)O[C][CH2:1][S:2]1
bonds: broken S2-H3; formed C1-S2, C1-H3
reaction energy: +19 ± 3 kJ/mol

reactant: CC(S)/[C:3](=C\[NH2:4])O[C:2]#[CH:1]
product: C[C@@H](S)[C@:3]1(C=[NH:4])O[C:2]1=[CH2:1]
bonds: broken N4-H5; formed C1-H5, C2-C3
reaction energy: -72 ± 3 kJ/mol

reactant: O[B:3]([CH:2]1C(c2ccc(Cl)cc2)=[CH:1]1)[OH:4]
product: Clc1ccc(C2=[CH:2][CH2:1]2)cc1.O[B:3]=[O:4]
bonds: broken C2-B3, O4-H5; formed C1-H5
reaction energy: +111 ± 4 kJ/mol

reactant: OB(O)[CH:1]1C=C1c1ccc(Cl)c[cH:2]1
product: OB(O)[C:1]1=CC/1=C1\C=CC(Cl)=C[CH2:2]1
bonds: broken C1-H3; formed C2-H3
reaction energy: +138 ± 4 kJ/mol

reactant: O[B:3](O)[CH:1]1C=C1c1ccc(Cl)c[cH:2]1
product: O[B:3](O)[CH:2]1C=C(Cl)C=CC1=C1C=[CH:1]1
bonds: broken C1-B3; formed C2-B3
reaction energy: +153 ± 4 kJ/mol

reactant: CC[C:1]1([Br:2])OCC=C[CH2:3]1
product: CC[C:1]1=[CH:3]C=CCO1.[BrH:2]
bonds: broken C1-Br2, C3-H4; formed Br2-H4
reaction energy: +77 ± 3 kJ/mol

reactant: CC[C:1]1([Br:2])C[CH:3]=C[CH2:4][O:5]1
product: CC[C:1](C[CH:3](C=[CH2:4])[Br:2])=[O:5]
bonds: broken C1-Br2, C4-O5; formed Br2-C3
reaction energy: +9 ± 3 kJ/mol

reactant: CC[C:1]1(Br)[CH2:2]C=CC[O:3]1
product: CC/[C:1](Br)=[CH:2]/C=C\C[OH:3]
bonds: broken C1-O3, C2-H4; formed O3-H4
reaction energy: +65 ± 3 kJ/mol

reactant: C[CH2:1][C:2]1(Br)CC=CC[O:3]1
product: C/[CH:1]=[C:2](\Br)C/C=C\C[OH:3]
bonds: broken C1-H4, C2-O3; formed O3-H4
reaction energy: +77 ± 3 kJ/mol

reactant: [SiH3][CH:1]1[CH:2]=[CH:3]1
product: [SiH3][CH:1]=[C:2]=[CH2:3]
bonds: broken C1-C3, C2-H4; formed C3-H4
reaction energy: -114 ± 1 kJ/mol

reactant: C1([SiH3:1])[CH:2]=[CH:3]1
product: [C@@H]12[SiH2:1][C@@H:3]1[CH2:2]2
bonds: broken Si1-H4; formed Si1-C3, C2-H4
reaction energy: -72 ± 1 kJ/mol

reactant: C1([SiH3:3])[CH:1]=[CH:2]1
product: [C@@H]12[C@H:1]([CH2:2]1)[SiH2:3]2
bonds: broken Si3-H4; formed C1-Si3, C2-H4
reaction energy: -72 ± 1 kJ/mol

reactant: [SiH3][CH:1]1C=[CH:2]1
product: [SiH3][C:1]1=C[CH2:2]1
bonds: broken C1-H3; formed C2-H3
reaction energy: -34 ± 1 kJ/mol